Lowest calculated barriers found (gas phase, no zero-point energy; reactants and products apart; closed-shell steps only; machine-learned potential)

Start: NCC#CCS.O=CSNNP
* NCC#CCSC(O)SNNP, ΔE = -0.48 ± 0.04 eV; barrier 1.50 ± 0.04 eV  (addition)

* * *

Start: C=C(F)C(C)C.O/C=C(/Cl)CO
* CC(C)[C@@](C)(F)[C@](Cl)(C=O)CO, ΔE = -1.21 ± 0.04 eV; barrier 1.33 ± 0.04 eV  (addition)
* CC(C)[C@@H](F)C[C@@](Cl)(C=O)CO, ΔE = -1.44 ± 0.04 eV; barrier 1.60 ± 0.04 eV  (addition)
* C=C(F)C(C)C.O=CC(Cl)CO, ΔE = -0.33 ± 0.04 eV; barrier 2.71 ± 0.04 eV  (hydrogen shift, carried by another molecule)
* CC(C)C(F)COC/C(Cl)=C\O, ΔE = -0.63 ± 0.04 eV; barrier 2.75 ± 0.04 eV  (addition)

* * *

Start: C#CC(C)N1OS1.C/N=C(/O)CO
* C=C(C(C)N1OS1)N(C)C(=O)CO, ΔE = -2.00 ± 0.04 eV; barrier 1.36 ± 0.04 eV  (addition)
* C=N[C@@](O)(/C=C/[C@@H](C)N1OS1)CO, ΔE = -1.36 ± 0.04 eV; barrier 1.53 ± 0.04 eV  (addition)
* CC(/C=C/N(C)/C(O)=C/O)N1OS1, ΔE = -1.19 ± 0.04 eV; barrier 1.71 ± 0.04 eV  (addition)

* * *

Start: CN/C=C(\C)SC
* C=C(/C=N/C)SC.[H][H], ΔE = 1.36 ± 0.02 eV; barrier 2.79 ± 0.02 eV  (loss of hydrogen)
* C/N=C/C(C)SC, ΔE = -0.18 ± 0.02 eV; barrier 2.93 ± 0.02 eV  ([1,3] hydrogen shift)
* C=C=CNC.CS, ΔE = 1.69 ± 0.02 eV; barrier 3.85 ± 0.02 eV  (loss of methanethiol)
* C.C/N=C/[C]SC, ΔE = 2.54 ± 0.02 eV; barrier 3.97 ± 0.02 eV  (loss of methane)

* * *

Start: CC1(C)ONC(=N)O1
* CC1(C)ON=C(N)O1, ΔE = -0.29 ± 0.02 eV; barrier 2.30 ± 0.02 eV  ([1,3] hydrogen shift)
* CC(C)=O.[NH+]#CN[O-], ΔE = 2.66 ± 0.03 eV; barrier 2.31 ± 0.03 eV  (retro-[3+2] cycloaddition)
* C=C(C)ONC(=N)O, ΔE = 0.52 ± 0.03 eV; barrier 2.45 ± 0.02 eV
* C=C(C)ONC(N)=O, ΔE = 0.03 ± 0.02 eV; barrier 2.45 ± 0.02 eV
* CC1(C)OC([NH-])=N[OH+]1, ΔE = 1.98 ± 0.02 eV; barrier 2.59 ± 0.02 eV  ([1,2] hydrogen shift)
* C=C(C)OC(=N)NO, ΔE = 0.80 ± 0.03 eV; barrier 2.74 ± 0.02 eV
* CC(C)(O)ONC#N, ΔE = 0.59 ± 0.02 eV; barrier 3.44 ± 0.02 eV

* * *

Start: C#CCCC(C)CCC
* C=C(C)CCC.C=C=C, ΔE = 0.94 ± 0.02 eV; barrier 2.53 ± 0.02 eV
* C=C1CCC(CCC)C1, ΔE = -1.25 ± 0.02 eV; barrier 3.52 ± 0.02 eV
* C=C1C[C@@H]1[C@@H](C)CCC, ΔE = 0.16 ± 0.02 eV; barrier 4.42 ± 0.02 eV

* * *

Start: C#CC(O)PS.NC1=CC(Br)C1
* C=C([C@@H]1C(=N)C[C@H]1Br)[C@H](O)PS, ΔE = -1.93 ± 0.04 eV; barrier 1.25 ± 0.04 eV  (addition)
* N[C@@]1(/C=C/[C@@H](O)PS)C=C(Br)C1, ΔE = -1.43 ± 0.04 eV; barrier 1.80 ± 0.04 eV  (addition)
* C=C([C@@H](O)PS)[C@]1(N)C=C(Br)C1, ΔE = -1.33 ± 0.04 eV; barrier 1.93 ± 0.04 eV  (addition)
* C#C[C@@H](O[C@H]1[C@H](N)C[C@@H]1Br)PS, ΔE = -0.58 ± 0.04 eV; barrier 2.72 ± 0.04 eV  (addition)

* * *

Start: CCC(=C=O)CN=S
* CCC(=C=O)/C=[NH+]/[S-], ΔE = -0.72 ± 0.09 eV; barrier 1.83 ± 0.09 eV  ([1,2] hydrogen shift)
* CCC(=C=O)/C=N/S, ΔE = -1.01 ± 0.09 eV; barrier 2.04 ± 0.09 eV  ([1,3] hydrogen shift)

* * *

Start: CCC(=C=NC(C)N)OC
* CC=N.CCC(C#N)OC, ΔE = -0.41 ± 0.03 eV; barrier 1.14 ± 0.03 eV
* C=CN.CCC(C#N)OC, ΔE = -0.28 ± 0.03 eV; barrier 1.45 ± 0.03 eV
* CC=N.CCC(=C=N)OC, ΔE = 0.84 ± 0.03 eV; barrier 2.15 ± 0.10 eV
* C=O.CCC#CNC(C)N, ΔE = 0.85 ± 0.03 eV; barrier 2.47 ± 0.03 eV  (loss of formaldehyde)
* CC=C=C=NC(C)N.CO, ΔE = 1.08 ± 0.03 eV; barrier 3.60 ± 0.03 eV  (loss of methanol)

* * *

Start: CC(C)CB(N)O
* C=C(C)C.NBO, ΔE = 1.24 ± 0.02 eV; barrier 2.81 ± 0.02 eV
* CC(C)C.NB=O, ΔE = 0.96 ± 0.02 eV; barrier 3.01 ± 0.02 eV
* CC(C)C.N=BO, ΔE = 1.89 ± 0.02 eV; barrier 3.62 ± 0.02 eV
* C.C/C=C/B(N)O, ΔE = 0.77 ± 0.02 eV; barrier 4.11 ± 0.09 eV  (loss of methane)

* * *

Start: NN1CC1=O.S=C1NCCO1
* CN(N)C(=O)SC1=NCCO1, ΔE = -1.80 ± 0.03 eV; barrier 1.31 ± 0.03 eV

* * *

Start: C[C@H](Cl)S[C@@H](O)[C@@H](C)O
* C=CS[C@@H](O)[C@@H](C)O.Cl, ΔE = 0.91 ± 0.03 eV; barrier 1.95 ± 0.03 eV  (loss of hydrogen chloride)
* CC(O)C=O.CC(S)Cl, ΔE = 0.74 ± 0.03 eV; barrier 2.35 ± 0.03 eV
* C/C(O)=C\SC(C)Cl.O, ΔE = 0.46 ± 0.03 eV; barrier 3.22 ± 0.03 eV  (loss of water)